Loss of propene, calculated (gas phase, no zero-point energy; products apart; closed-shell steps only; machine-learned potential, ±0.6 kcal/mol)

barrier, reaction energy in kcal/mol
C=CCC(O)SC(=N)SC | C=CC.CSC(=N)SC=O | 47.0 | +13.4
C=CCCNC(O)Cl | C=CC.C=NC(O)Cl | 52.0 | +24.1
CPSC(C)C | C=CC.CPS | 64.1 | +24.3
C=CCCN(C)PC | C=CC.C=[N+](C)[P-]C | 68.8 | +34.2
C=CC(OCCC)P(C)O | C=CC.C=CC(O)P(C)O | 69.8 | +14.1
C/C=C/[C@](C)(O)C[C@@H](F)PBr | C=CC.CC(=O)CC(F)PBr | 85.5 | +10.2